Lowest calculated barriers found (gas phase, no zero-point energy; reactants and products apart; closed-shell steps only; machine-learned potential)

From N[Si]1(Cl)CCCCC1=O
  C=CCC[Si](N)(Cl)C=O   barrier 70.9 ± 0.6 kcal/mol   ΔE 27.6 ± 0.6 kcal/mol
  C=CCCC(=O)[SiH](N)Cl   barrier 73.8 ± 0.7 kcal/mol   ΔE 28.4 ± 0.6 kcal/mol
  CCCC[Si](=N)Cl.[C-]#[O+]   barrier 80.7 ± 0.6 kcal/mol   ΔE 43.7 ± 0.6 kcal/mol
  CCCCC(=O)[Si](=N)Cl   barrier 82.7 ± 0.6 kcal/mol   ΔE 48.4 ± 0.6 kcal/mol
From NCC(F)(Cl)CN
  Cl.N/C=C(\F)CN   barrier 52.6 ± 0.5 kcal/mol   ΔE 18.8 ± 0.5 kcal/mol
  Cl.NCC1(F)CN1   barrier 57.0 ± 0.5 kcal/mol   ΔE 30.3 ± 0.5 kcal/mol
  Cl.N=CC(F)CN   barrier 64.6 ± 0.5 kcal/mol   ΔE 19.3 ± 0.5 kcal/mol
  F.NCC1(Cl)CN1   barrier 70.4 ± 0.5 kcal/mol   ΔE 27.0 ± 0.5 kcal/mol
  F.N/C=C(\Cl)CN   barrier 72.1 ± 0.5 kcal/mol   ΔE 11.2 ± 0.5 kcal/mol
  NC[C@H](Cl)[C@H](N)F   barrier 81.9 ± 0.5 kcal/mol   ΔE -2.2 ± 0.5 kcal/mol
  C=N.NCC(F)Cl   barrier 111.1 ± 0.6 kcal/mol   ΔE 27.4 ± 0.5 kcal/mol
From CC1CN(C)COC1=O
  CC(C=O)CN(C)C=O   barrier 69.9 ± 0.6 kcal/mol   ΔE 3.1 ± 0.6 kcal/mol
  CC(=C=O)CN(C)CO   barrier 75.6 ± 0.6 kcal/mol   ΔE 30.7 ± 0.7 kcal/mol
  CC1=C(O)OCN(C)C1   barrier 76.5 ± 0.6 kcal/mol   ΔE 16.6 ± 0.6 kcal/mol
  CC1[CH-][NH+](C)COC1=O   barrier 88.9 ± 0.7 kcal/mol   ΔE 63.5 ± 0.6 kcal/mol
  CN(CO)CC1CC1=O   barrier 93.9 ± 0.6 kcal/mol   ΔE 50.2 ± 0.6 kcal/mol
From C1=CCCSC=1.CC1=C(CBr)ON1
  CC1=NOC1(CBr)C1=CCCSC1   barrier 4.4 ± 1.0 kcal/mol   ΔE -72.7 ± 0.9 kcal/mol
From CSc1c[nH]c(=O)nc1N
  CSc1cnc(O)nc1N   barrier 36.7 ± 0.7 kcal/mol   ΔE -0.7 ± 0.7 kcal/mol
  CSc1c[nH]c(=O)[nH]c1=N   barrier 44.7 ± 0.7 kcal/mol   ΔE 1.7 ± 0.7 kcal/mol
  CSc1cnc(=O)[nH]c1N   barrier 73.5 ± 0.7 kcal/mol   ΔE 6.7 ± 0.7 kcal/mol
  CSC1C=[NH+]C([O-])=NC1=N   barrier 82.0 ± 0.7 kcal/mol   ΔE 42.8 ± 0.7 kcal/mol
  C/[S+]=C1\CN=C([O-])N=C1N   barrier 86.1 ± 0.7 kcal/mol   ΔE 73.3 ± 2.1 kcal/mol
From CCC1=C(Cl)CC1=C=NO
  C=C(Cl)C(=C=C=NO)CC   barrier 40.6 ± 0.7 kcal/mol   ΔE 4.5 ± 0.7 kcal/mol
  CC/C=C(\Cl)CC#CN=O   barrier 79.3 ± 2.1 kcal/mol   ΔE 18.7 ± 0.7 kcal/mol
  ON=C=C1CC(Cl)C12CC2   barrier 87.9 ± 2.1 kcal/mol   ΔE 8.2 ± 0.7 kcal/mol
From NCNOC(N)C(F)=S
  NC(=O)C(F)=S.NCN   barrier 48.9 ± 0.6 kcal/mol   ΔE -40.4 ± 0.6 kcal/mol
  C=NOC(N)C(F)=S.N   barrier 52.8 ± 0.6 kcal/mol   ΔE 6.4 ± 0.6 kcal/mol
  C=N.NOC(N)C(F)=S   barrier 61.3 ± 0.6 kcal/mol   ΔE 22.1 ± 0.6 kcal/mol
  N=CC(F)=S.NCNO   barrier 62.3 ± 0.6 kcal/mol   ΔE 15.9 ± 0.6 kcal/mol
From CC(=O)Nc1c[nH]c(=O)nc1N
  CC(=O)Nc1cnc(O)nc1N   barrier 36.4 ± 0.8 kcal/mol   ΔE -2.7 ± 0.8 kcal/mol
  C/C(O)=N\c1c[nH]c(=O)nc1N   barrier 42.5 ± 0.8 kcal/mol   ΔE 8.7 ± 0.8 kcal/mol
  CC(=O)Nc1cnc(=O)[nH]c1N   barrier 70.5 ± 0.9 kcal/mol   ΔE 4.6 ± 0.8 kcal/mol
  CC(=O)/N=C1/CNC(=O)N=C1N   barrier 82.3 ± 0.8 kcal/mol   ΔE 21.4 ± 0.8 kcal/mol